Lowest calculated barriers found (electronic energies, gas phase; relative to separate molecules; products apart, ions in contact; closed-shell steps only; machine-learned potential)

Start: CSC1=C(C)CC1N
1. C=C(C)/C(=C/N)SC; activation energy 102 ± 2 kJ/mol; ΔE -48 ± 2 kJ/mol
2. C.C=C1CC(N)C1=S; activation energy 306 ± 2 kJ/mol; ΔE +66 ± 2 kJ/mol
3. CS[C@@]12N[C@@H]1C[C@H]2C; activation energy 315 ± 2 kJ/mol; ΔE +59 ± 2 kJ/mol
4. CSC(C=N)=C(C)C; activation energy 372 ± 2 kJ/mol; ΔE -40 ± 2 kJ/mol


Start: C=C(C)CC(=C)S
1. C=C(C)C.C=C=S; activation energy 172 ± 2 kJ/mol; ΔE +105 ± 2 kJ/mol
2. C=C1CC(C)(C)S1; activation energy 195 ± 9 kJ/mol; ΔE -18 ± 2 kJ/mol
3. C=C(C)CC(C)=S; activation energy 237 ± 2 kJ/mol; ΔE -13 ± 2 kJ/mol
4. C#CS.C=C(C)C; activation energy 304 ± 2 kJ/mol; ΔE +171 ± 2 kJ/mol


Start: C[C@@]12CCP[C@@H]1C2
1. CC1=C(C)PCC1; activation energy 274 ± 2 kJ/mol; ΔE -41 ± 2 kJ/mol
2. CC1(C)C=PCC1; activation energy 290 ± 2 kJ/mol; ΔE -37 ± 2 kJ/mol
3. C=C1PCCC1C; activation energy 292 ± 9 kJ/mol; ΔE -21 ± 2 kJ/mol
4. C[C@@H]1CCP2C[C@H]12; activation energy 330 ± 9 kJ/mol; ΔE -42 ± 2 kJ/mol
5. C=C(C)C/C=P/C; activation energy 412 ± 2 kJ/mol; ΔE +49 ± 2 kJ/mol


Start: CC1=NC=CC1S
1. CC1(S)C=CC=N1; activation energy 113 ± 2 kJ/mol; ΔE +3 ± 2 kJ/mol
2. CC1N=CC=C1S; activation energy 116 ± 2 kJ/mol; ΔE -9 ± 2 kJ/mol
3. CC1=C(S)CC=N1; activation energy 126 ± 2 kJ/mol; ΔE -8 ± 2 kJ/mol
4. CC1=CC(S)C=N1; activation energy 160 ± 2 kJ/mol; ΔE +4 ± 2 kJ/mol
5. C[C@@]12N=CC[C@@H]1S2; activation energy 177 ± 2 kJ/mol; ΔE -2 ± 2 kJ/mol
6. C[C@@H]1N=C[C@H]2S[C@@H]12; activation energy 214 ± 9 kJ/mol; ΔE +8 ± 2 kJ/mol


Start: CC(Cl)C(=N)N.O=C(Br)CCl
1. C/C(Cl)=C(\N)NC(O)(Br)CCl; activation energy 136 ± 3 kJ/mol; ΔE +3 ± 3 kJ/mol
2. C[C@@H](Cl)C(=N)N[C@](O)(Br)CCl; activation energy 155 ± 3 kJ/mol; ΔE -56 ± 3 kJ/mol


Start: O[C@@]1(C#CF)CC[C@H](F)O1
1. O=C(C#CF)CCC(O)F; activation energy 185 ± 3 kJ/mol; ΔE +3 ± 3 kJ/mol
2. OC(F)=C=C1CCC(F)O1; activation energy 219 ± 3 kJ/mol; ΔE -70 ± 3 kJ/mol
3. F.OC1(C#CF)CC=CO1; activation energy 239 ± 3 kJ/mol; ΔE +87 ± 3 kJ/mol
4. C#CF.O=C1CCC(F)O1; activation energy 268 ± 3 kJ/mol; ΔE +5 ± 3 kJ/mol
5. F/C=C1/O[C@]12CC[C@H](F)O2; activation energy 335 ± 3 kJ/mol; ΔE -21 ± 3 kJ/mol
6. O[C@@]1(C#CF)C[C@H](F)CO1; activation energy 374 ± 3 kJ/mol; ΔE +38 ± 3 kJ/mol


Start: CC(F)C=[N+]([O-])[O-]
1. CC(F)[C]N([O-])O; activation energy 213 ± 2 kJ/mol; ΔE +128 ± 2 kJ/mol
2. C=C[CH-][N+](=O)O.[F-]; activation energy 286 ± 2 kJ/mol; ΔE +73 ± 2 kJ/mol
3. C/C=C/ON=O.[F-]; activation energy 313 ± 2 kJ/mol; ΔE +89 ± 2 kJ/mol


Start: O=CCC(CF)CP
1. C=CO.FC/C=C\P; activation energy 255 ± 2 kJ/mol; ΔE +144 ± 2 kJ/mol
2. O[C@@H]1C[C@@H](CF)CP1; activation energy 267 ± 2 kJ/mol; ΔE -38 ± 2 kJ/mol
3. O[C@@H]1C[C@H](CF)CP1; activation energy 279 ± 3 kJ/mol; ΔE -40 ± 2 kJ/mol
4. FCC1CCOPC1; activation energy 282 ± 3 kJ/mol; ΔE -89 ± 2 kJ/mol
5. O/C=C/C(CF)CP; activation energy 295 ± 2 kJ/mol; ΔE +40 ± 2 kJ/mol
6. O/C=C\C(CF)CP; activation energy 305 ± 2 kJ/mol; ΔE +28 ± 2 kJ/mol
7. CC(CF)CPC=O; activation energy 345 ± 2 kJ/mol; ΔE -5 ± 2 kJ/mol
8. CC(CP)CC(=O)F; activation energy 364 ± 2 kJ/mol; ΔE -88 ± 2 kJ/mol


Start: NCOC1C=NC=C1N
1. NCOC1=C(N)C=NC1; activation energy 120 ± 3 kJ/mol; ΔE -33 ± 3 kJ/mol
2. NCOC1=CN=CC1N; activation energy 139 ± 3 kJ/mol; ΔE -5 ± 3 kJ/mol
3. NCOC1C=C(N)C=N1; activation energy 210 ± 3 kJ/mol; ΔE -36 ± 3 kJ/mol
4. N[C@@]12C=NC[C@@H]1OCN2; activation energy 219 ± 3 kJ/mol; ΔE -62 ± 3 kJ/mol
5. C=N.NC1=CN=CC1O; activation energy 223 ± 3 kJ/mol; ΔE +73 ± 3 kJ/mol


Start: CC1(C)C=NO[SiH2]1
1. CC(C)(C#N)[SiH2]O; activation energy 240 ± 2 kJ/mol; ΔE -196 ± 2 kJ/mol
2. C#N.CC(C)[SiH]=O; activation energy 274 ± 2 kJ/mol; ΔE -16 ± 2 kJ/mol


Start: CNC(NC)(OCO)C(F)=S
1. CNC1(NC)OCOC1(F)S; activation energy 160 ± 3 kJ/mol; ΔE -42 ± 3 kJ/mol
2. CN/C(=[NH+]/C)C(F)[S-].O=CO; activation energy 166 ± 3 kJ/mol; ΔE -29 ± 3 kJ/mol
3. C/N=C(/NC)OCO.FC=S; activation energy 169 ± 3 kJ/mol; ΔE +46 ± 3 kJ/mol
4. C=O.CNC(O)(NC)C(F)=S; activation energy 223 ± 3 kJ/mol; ΔE +64 ± 3 kJ/mol
5. CN[C@@]1(OCO)N(C)[C@]1(F)S; activation energy 223 ± 3 kJ/mol; ΔE +62 ± 3 kJ/mol
6. CNC1(OCO)C(=S)N1C.F; activation energy 252 ± 3 kJ/mol; ΔE +98 ± 3 kJ/mol


Start: CC1=C(O)/C(=C\O)NCC1
1. CC1=C([O-])C(CO)=[NH+]CC1; activation energy 184 ± 3 kJ/mol; ΔE +55 ± 3 kJ/mol
2. C=C(C)C(O)=C=CO.C=N; activation energy 311 ± 3 kJ/mol; ΔE +230 ± 3 kJ/mol